Loss of carbon monoxide: 6 computed examples (gas phase, electronic energies; closed-shell steps only; machine-learned potential)

barrier in eV
NC(=O)[SiH2]O → N[SiH2]O.[C-]#[O+]: 1.71 ± 0.02
N=CP1CC(NO)C1=O → N=CP1CC1NO.[C-]#[O+]: 1.80 ± 0.03
CCC1=C(CC=O)C1 → C=C1CC1CC.[C-]#[O+]: 1.94 ± 0.01
O=CC=C=S → C#CS.[C-]#[O+]: 2.10 ± 0.02
C[NH+]([BH-]1CSC1=O)C(S)CBr → C[NH+]([BH-]1CS1)C(S)CBr.[C-]#[O+]: 2.20 ± 0.03
O=C(Cl)C1(Cl)CCC1=O → O=C1CCC1(Cl)Cl.[C-]#[O+]: 3.58 ± 0.09